Calculated reactions, lowest barriers found (electronic energies, gas phase; machine-learned potential, ±0.019 eV)

From CCC1=C[C@@](C)(CC)[C@@H]1C
→ C/C=C(/C=C(\C)CC)CC: activation energy 1.62 eV   ΔE = -0.25 eV  (ring opening)